Calculated relative energies of isomers, kcal/mol (gas phase, no zero-point energy; best shapes found; machine-learned potential, ±0.6 kcal/mol)

C=C1S[C@@H](CC)C[C@H]1C  0.0
C=C(C)C(=C)SCCC  19.9
CCCSC1=C(C)CC1  24.7

C=NCCNC(=O)NNC  0.0
CNNC1=NCCNCO1  8.4
C=NCC/N=C(\O)NNC  12.3
CNN=C=NCCNCO  32.6
C=NCOC(N=C)NNC  42.1

BOC1C=C(C2CC2)C(=O)O1  0.0
[BH3-]/[O+]=C1\C/C(=C\C=C)C(=O)O1  21.3
[BH3-]/[O+]=C1\C=C(C2CC2)C(=O)O1  29.9

CCC(=O)NCC=O  0.0
COC1=NCCOC1  25.4
CO/C(C)=N\CC=O  28.9
C=C(NCC=O)OC  35.2
C=COCC(=N)OC  38.1
C=C(OC)N1CC1O  55.9